[1,2] hydrogen shift, calculated (electronic energies, gas phase; closed-shell steps only; ±0.5 kcal/mol)

barrier in kcal/mol
- C[C@@]12B[C@@H]1O[SiH2]S2 → CC12[BH2-]C1=[O+][SiH2]S2: 3
- C=C=C1OC=NOC1Cl → C=C=C1O[C]NOC1Cl: 69
- CC1=COBC1F → CC1=C(F)[BH2-][O+]=C1: 23
- COC/C(O)=C/S → COCC(O)[C]S: 69
- C/C=N\CC(C)=O → C/C=[NH+]\C=C(\C)[O-]: 64
- C[C@@H]1[C@H](C)N2C[C@@]12N → CC1C(C)C2(N)[CH-][NH+]12: 61